Calculated reactions, lowest barriers found (gas phase, no zero-point energy; relative to the pair in contact; products in contact; ±0.5 kcal/mol)

reactant: NCBr.[BH4-]
product: B.CN.[Br-]
barrier: 9 kcal/mol
reaction energy: -14 kcal/mol

reactant: NCBr.[BH4-]
product: CBr.[BH3-]N
barrier: 77 kcal/mol
reaction energy: -10 kcal/mol